Lowest calculated barriers found (gas phase, electronic energies; ±0.02 eV)

product, barrier, reaction energy (eV)

C[C@@H]1O/C1=N/[C@H](O)F
CCC(=O)/N=C(/O)F	1.56	-1.62
C=CC1=C=NNS1
C=C[C-](C#N)[S+]=N	0.28	-1.63  (ring opening)